Isomers by computed energy, eV (electronic energies, gas phase; best shapes found; machine-learned potential)

O=C1CC=C1[SiH2]Br  0.00
O=C1C[SiH2]C=C1Br  0.19 ± 0.02
C=C[SiH2]C(Br)=C=O  1.23 ± 0.02
O=C1C[C@@H]2[SiH2][C@]12Br  1.86 ± 0.02

FC(F)C1=NOCC1  0.00
C/C=C(\N=O)C(F)F  1.03 ± 0.09
C=CC(N=O)C(F)F  1.28 ± 0.02
FC(F)C1=CC[OH+][N-]1  2.60 ± 0.02

C[Si]1(O)CCCC(=C=O)N1O  0.00
C=C[Si](C)(O)N(O)C(=C)C=O  0.28 ± 0.03
C=C(C=O)N1O[C@@H](C)[Si@@]1(C)O  0.41 ± 0.03
C=C(C=O)N(O)[Si@@]1(C)O[C@@H]1C  1.68 ± 0.03
C[Si@@]1(O)[C@H]2CCC(=CO2)N1O  2.27 ± 0.03
C[Si@@]1(O)[C@@H]2CCC(=CO2)N1O  2.32 ± 0.03

C=CCC(=N)OC  0.00
C=C/C=C(\N)OC  0.30 ± 0.02
COC1=CC(N)C1  0.91 ± 0.02
COC1(N)C=CC1  1.03 ± 0.02

C/C=C/C(CCl)=C(C)C  0.00
C=C/C=C(\CCl)C(C)C  0.10 ± 0.03
C/C=C\C(=C\Cl)C(C)C  0.13 ± 0.03
C=C(/C=C\CCl)C(C)C  0.19 ± 0.03
C/C=C\[C@@]1(CCl)C[C@H]1C  0.44 ± 0.03
CC(C)C1(CCl)C=CC1  0.54 ± 0.03

C=C=CC1N=C(CC)CS1  0.00
CCC1=NC2(C=C2C)SC1  0.46 ± 0.03
C=C=C/C(S)=N/C(=C)CC  0.59 ± 0.03
C#C/C=C/N=C(/CC)CS  0.84 ± 0.03
C=C=C/C=N/C(C=S)CC  0.90 ± 0.03
C=C=C=C/N=C(/CC)CS  1.33 ± 0.03